Isomers, calculated energies in kcal/mol (gas phase, no zero-point energy; best shapes found; from a machine-learned potential, ±0.6 kcal/mol)

| isomer | energy |
|---|---|
| C=CC(C(C)=O)S(C)=O | 0 |
| C=C/C(=C(\C)O)S(C)=O | 1 |
| C=C[CH-][S+](C)OC(C)=O | 12 |
| C/C([O-])=C1\CCO[S+]1C | 18 |
| C=C/C(=C(/C)[O-])[S+](C)O | 19 |
| C=CC1[S+]([CH2-])OC1(C)O | 31 |
| C=CC(C(C)=O)[S+]([CH2-])O | 31 |

| isomer | energy |
|---|---|
| C=C1CC(C)=C(C)CC1=C | 0 |
| CC1=C(C)CC2=C(CC2)C1 | 8 |
| C=C=C1CC(C)(C(=C)C)C1 | 38 |

| isomer | energy |
|---|---|
| OB(O)C1CC[SiH2]1 | 0 |
| C=CC([SiH3])B(O)O | 6 |
| OB(O)/C=C/C[SiH3] | 7 |
| OB(O)CC1C[SiH2]1 | 19 |
| OB1OC1CC[SiH3] | 40 |

| isomer | energy |
|---|---|
| O=C(F)C#CC1CC1=O | 0 |
| O=C=C/C=C(\O)C#CF | 14 |
| O=C(C#CF)C1CC1=O | 28 |